Lowest calculated barriers found (gas phase, no zero-point energy; reactants and products apart; from a machine-learned potential)

**C=P.COCCC(=O)OP(=O)(O)O**
  COCCC(=O)OP(=O)(O)OPC   barrier 12 ± 1 kcal/mol, ΔE = -34 ± 1 kcal/mol
  COCCC(=O)OP(=O)(O)OCP   barrier 23 ± 1 kcal/mol, ΔE = -12 ± 1 kcal/mol


**CC1(C=S)NC1=C=O**
  CC1=CSC(=O)C1=N   barrier 16 ± 1 kcal/mol, ΔE = -65 ± 1 kcal/mol
  C/C(=C\[S-])C(=N)C#[O+]   barrier 21 ± 2 kcal/mol, ΔE = -9 ± 2 kcal/mol
  C[C@@]12N=C1C(=O)[C@@H]2S   barrier 35 ± 1 kcal/mol, ΔE = 26 ± 1 kcal/mol
  C[C@@]1(C=S)[C@@H]2C(=O)N21   barrier 55 ± 1 kcal/mol, ΔE = -5 ± 1 kcal/mol


**CN1CC(N)(F)N1**
  CN1CC(N)=N1.F   barrier 35 ± 1 kcal/mol, ΔE = 8 ± 1 kcal/mol
  CN1CC(=N)N1.F   barrier 35 ± 1 kcal/mol, ΔE = 11 ± 1 kcal/mol
  C=NC.N=C(N)F   barrier 50 ± 2 kcal/mol, ΔE = -18 ± 1 kcal/mol
  CN([NH-])CC(=[NH2+])F   barrier 54 ± 2 kcal/mol, ΔE = 50 ± 2 kcal/mol
  CN(N)CC(=N)F   barrier 56 ± 1 kcal/mol, ΔE = -8 ± 1 kcal/mol
  CN1CC(F)=N1.N   barrier 65 ± 1 kcal/mol, ΔE = 19 ± 1 kcal/mol